Isomers by computed energy, kcal/mol (electronic energies, gas phase; best shapes found; ±0.6 kcal/mol)

isomer,energy
CCNC(C)NCBN,0
CCNC(C)(BN)NC,2
CCN1[BH-](N)C1(C)[NH2+]C,26

isomer,energy
N=C(CO)C1=CCC(O)C1,0
N/C(CO)=C1\C=CC(O)C1,5
C/C(=C\CC=O)C(=N)CO,9
C/C=C(\CC=O)C(=N)CO,9
N=C1CO[C@]12CC[C@@H](O)C2,13
N=C(CO)[C@H]1C[C@H]2C[C@@H]1O2,24
OCC1=N[C@]12CC[C@H](O)C2,27

isomer,energy
C[C@H]1CC[C@]1(C=O)CS,0
C/C=C/C/C(=C\O)CS,5
C=CCC/C(=C\O)CS,7
C=CC(C)/C(=C\O)CS,9

isomer,energy
Br[C@]12N=N[C@H](CN=CO1)N2,0
C=NCOC1(Br)N=CN=N1,21
BrC12OCN3CN1N=CN32,41

isomer,energy
NN(CO)C(F)/C(S)=N\O,0
NN(CO)[C@H](F)[C@H](S)N=O,12
NN(CO)[C@H](F)[C@@H]1SN1O,18
NN(CO)[C@H](F)[C@H]([S-])[NH+]=O,26

isomer,energy
C/N=C\N=C(\O)CO,0
C=NC/N=C(/O)CO,7
CN1CNC(=O)CO1,15
CN1CN=C(O)CO1,24
CON(C)CN=C=O,26
C=NOCC(O)N=C,45
C[NH+]1C[N-]C(O)=CO1,73
[CH]/N=C(/O)CONC,84

isomer,energy
CC[C@H]1[C@H](C)CO[C@H]1C,0
CC[C@H]1[C@@H](C)CO[C@H]1C,2
C/C=C(/CC)C(C)CO,10
CCC1(CC)OCC1C,16

isomer,energy
O=C1CCSCCC1O,0
C=CC(O)C(=O)CCS,19
C=C/C(O)=C(\O)CCS,25

isomer,energy
COC(=O)/N=C(/C)C=C=O,0
COC(O)=C=C(C)N=C=O,32
COC(=O)/N=C(/C)C#CO,35
COC1=NC(C)=C=C(O)O1,48

isomer,energy
CC1=NCOC(=O)C1C,0
C=C1NCOC(=O)C1C,6
C=NC(=C)C(C)C(=O)O,14
C[C@]12C[C@H]1C(=O)OCN2,14
C=C(NCO)C(C)=C=O,34
C=C1[C@H](C)[C@@]2(O)OCN12,52